Calculated barriers for different R in [R]C=C=O with dimethylborane (addition) (gas phase, electronic energies; relative to separate molecules; lowest routes found; from a machine-learned potential, ±3 kJ/mol)

R = acetyl: CBC.CC(=O)C=C=O → CB(C)C(C=O)C(C)=O

barrier, reaction energy (kJ/mol)
- 4-fluorophenyl  11  -134
- trifluoromethyl  25  -149
- silyl  25  -123
- acetyl  28  -122
- dihydroxyboryl  33  -132